Lowest calculated barriers found (gas phase, electronic energies; reactants and products apart; closed-shell steps only; machine-learned potential)

reactant: C=C(CC(=C=O)OC)C(=O)Cl
product: CO[C@]12C[C@@]1(C(=O)Cl)CC2=O
reaction energy: -8 ± 1 kcal/mol
barrier: 17 ± 1 kcal/mol

reactant: C=C(CC(=C=O)OC)C(=O)Cl
product: CO[C@@]12C[C@@](C(=O)Cl)(C1)C2=O
reaction energy: 6 ± 1 kcal/mol
barrier: 30 ± 1 kcal/mol

reactant: C=C(CC(=C=O)OC)C(=O)Cl
product: C=C(COC#COC)C(=O)Cl
reaction energy: 44 ± 1 kcal/mol
barrier: 56 ± 1 kcal/mol

reactant: CCN/C=C/C(=S)N(C)SC
product: C=S.CCN/C=C/C(S)=N\C
reaction energy: 30 ± 1 kcal/mol
barrier: 49 ± 1 kcal/mol

reactant: CCN/C=C/C(=S)N(C)SC
product: C=C.CSN(C)C(=S)CC=N
reaction energy: 27 ± 1 kcal/mol
barrier: 68 ± 1 kcal/mol

reactant: CCN/C=C/C(=S)N(C)SC
product: CC/N=C/CC(=S)N(C)SC
reaction energy: 6 ± 1 kcal/mol
barrier: 70 ± 1 kcal/mol

reactant: CCN/C=C/C(=S)N(C)SC
product: C=[N+](SC)/C([S-])=C\CNCC
reaction energy: 47 ± 1 kcal/mol
barrier: 72 ± 1 kcal/mol

reactant: CCN/C=C/C(=S)N(C)SC
product: CSN(C)/C(S)=C\[C@H]1N[C@H]1C
reaction energy: 32 ± 1 kcal/mol
barrier: 92 ± 1 kcal/mol

reactant: C[C@H]1[C@](C)(N)[C@@]1(C)O
product: CCC(C)(O)C(C)=N
reaction energy: -16 ± 1 kcal/mol
barrier: 56 ± 2 kcal/mol

reactant: C[C@H]1[C@](C)(N)[C@@]1(C)O
product: C=C(O)C(C)(N)CC
reaction energy: -12 ± 1 kcal/mol
barrier: 75 ± 2 kcal/mol

reactant: C[C@H]1[C@](C)(N)[C@@]1(C)O
product: C=C1[C@@H](C)[C@]1(C)N.O
reaction energy: 26 ± 1 kcal/mol
barrier: 78 ± 1 kcal/mol

reactant: C=C/C(=N/N)O/C=C\O
product: NN=C=CCC(O)C=O
reaction energy: 1 ± 1 kcal/mol
barrier: 37 ± 1 kcal/mol

reactant: C=C/C(=N/N)O/C=C\O
product: C=C[C@]1(NN)O[C@H]1C=O
reaction energy: 11 ± 1 kcal/mol
barrier: 44 ± 1 kcal/mol

reactant: C=C/C(=N/N)O/C=C\O
product: C=C[C@]1(N=N)O[C@H]1CO
reaction energy: 17 ± 1 kcal/mol
barrier: 50 ± 1 kcal/mol

reactant: C=C/C(=N/N)O/C=C\O
product: C=C/C=N/N.O=CC=O
reaction energy: 9 ± 1 kcal/mol
barrier: 60 ± 2 kcal/mol

reactant: C=C/C(=N/N)O/C=C\O
product: N/N=C1/CCOC=CO1
reaction energy: -8 ± 1 kcal/mol
barrier: 63 ± 1 kcal/mol

reactant: C=C/C(=N/N)O/C=C\O
product: CC=C=NN.O=C=CO
reaction energy: 41 ± 1 kcal/mol
barrier: 67 ± 1 kcal/mol

reactant: C[C@H](Br)/C(=N\O)[C@H](P)S
product: CC(Br)/C(=N\O)C1[PH3]S1
reaction energy: 31 ± 1 kcal/mol
barrier: 41 ± 1 kcal/mol

reactant: C[C@H](Br)/C(=N\O)[C@H](P)S
product: Br.C/C=C(\N=O)C(P)S
reaction energy: 32 ± 1 kcal/mol
barrier: 47 ± 1 kcal/mol

reactant: C[C@H](Br)/C(=N\O)[C@H](P)S
product: C[C@H](Br)[C@@]1(NO)P[C@@H]1S
reaction energy: 9 ± 1 kcal/mol
barrier: 50 ± 2 kcal/mol

reactant: C[C@H](Br)/C(=N\O)[C@H](P)S
product: Br.C=C/C(=N\O)C(P)S
reaction energy: 20 ± 1 kcal/mol
barrier: 55 ± 1 kcal/mol

reactant: C[C@H](Br)/C(=N\O)[C@H](P)S
product: CC(Br)/C(C=P)=N\O.S
reaction energy: 17 ± 1 kcal/mol
barrier: 60 ± 2 kcal/mol

reactant: C[C@H](Br)/C(=N\O)[C@H](P)S
product: CC(Br)/C(NO)=C(/P)S
reaction energy: 10 ± 1 kcal/mol
barrier: 61 ± 1 kcal/mol

reactant: C[C@H](Br)/C(=N\O)[C@H](P)S
product: CC(Br)/C(=C/P)N=O.S
reaction energy: 32 ± 1 kcal/mol
barrier: 69 ± 2 kcal/mol

reactant: C=C(O)[C-]1C2O[S+]12.C=CC(=S)ON
product: NOC(=S)CCC/C([O-])=C1/C2O[S+]12
reaction energy: -34 ± 1 kcal/mol
barrier: 13 ± 1 kcal/mol

reactant: C=C(O)[C-]1C2O[S+]12.C=CC(=S)ON
product: C=C(O)[C@]12SO[C@H]1CC=C(ON)S2
reaction energy: -26 ± 1 kcal/mol
barrier: 25 ± 1 kcal/mol